Computed reactions, easiest found (gas phase, electronic energies; products apart; from a machine-learned potential)

From C/C=C\C=C(/O)OC
1. CC/C=C\C(=O)OC; ΔE -21.0 ± 0.3 kcal/mol, barrier 22.6 ± 0.3 kcal/mol  ([1,5] hydrogen shift)
2. C/C=C\C=C=O.CO; ΔE 17.6 ± 0.3 kcal/mol, barrier 48.0 ± 0.3 kcal/mol  (loss of methanol)
3. CC/C=C/C(=O)OC; ΔE -22.8 ± 0.3 kcal/mol, barrier 52.3 ± 0.3 kcal/mol  ([1,5] hydrogen shift)
4. COC(=O)[C@@H]1C[C@@H]1C; ΔE -16.9 ± 0.3 kcal/mol, barrier 53.2 ± 2.0 kcal/mol
5. C/C=C\C(C)C(=O)O; ΔE -30.9 ± 0.3 kcal/mol, barrier 74.2 ± 2.0 kcal/mol  ([1,3] shift of a group)
6. CC/C=C\C1(O)CO1; ΔE 11.2 ± 0.3 kcal/mol, barrier 85.2 ± 0.4 kcal/mol